Computed reactant, transition state and product (gas phase, no zero-point energy; ±6 kJ/mol)

CC[C@]1(C)C[C@H](C)N1C → C/C=N/C.C=C(C)CC (retro-[2+2] cycloaddition)

26
reactant, positions in Å
C -1.36 -0.25 -2.65
C -1.36 -0.52 -1.15
C -0.30 0.26 -0.39
C -0.52 1.76 -0.47
C 1.17 -0.12 -0.67
C 1.35 -0.17 0.86
C 2.14 -1.30 1.48
N -0.11 -0.26 0.99
C -0.72 0.41 2.11
H -0.36 -0.39 -3.07
H -2.04 -0.93 -3.17
H -1.68 0.77 -2.88
H -1.17 -1.58 -0.97
H -2.34 -0.30 -0.73
H -0.46 2.10 -1.50
H 0.23 2.30 0.10
H -1.51 2.03 -0.08
H 1.77 0.60 -1.22
H 1.26 -1.11 -1.12
H 1.73 0.80 1.23
H 2.00 -1.32 2.56
H 1.80 -2.25 1.08
H 3.20 -1.19 1.28
H -1.81 0.36 2.03
H -0.43 1.47 2.20
H -0.43 -0.09 3.03

26
transition state, 259 kJ/mol above the reactant
C -1.30 0.22 -3.07
C -1.43 -0.06 -1.56
C -0.32 0.52 -0.76
C -0.26 1.99 -0.57
C 0.88 -0.31 -0.41
C 1.06 -0.47 1.10
C 2.24 -1.37 1.43
N -0.15 -1.07 1.64
C -0.80 -0.23 2.60
H -0.37 -0.20 -3.45
H -2.12 -0.22 -3.62
H -1.29 1.29 -3.26
H -1.48 -1.14 -1.40
H -2.39 0.35 -1.22
H 0.21 2.50 -1.43
H 0.33 2.26 0.31
H -1.26 2.42 -0.45
H 1.80 0.13 -0.82
H 0.78 -1.31 -0.84
H 1.24 0.53 1.54
H 2.37 -1.47 2.51
H 2.07 -2.36 1.02
H 3.16 -0.96 1.01
H -1.65 -0.75 3.04
H -1.15 0.69 2.12
H -0.11 0.07 3.39

26
product, 47 kJ/mol relative to the reactant
C -1.19 0.77 -2.88
C -0.82 0.53 -1.42
C 0.52 1.10 -1.05
C 0.65 2.60 -1.08
C 1.55 0.31 -0.73
C 0.42 -1.36 2.14
C 1.71 -2.12 2.02
N -0.68 -1.85 1.75
C -1.86 -1.02 1.92
H -0.42 0.36 -3.54
H -2.13 0.28 -3.13
H -1.29 1.83 -3.10
H -0.81 -0.55 -1.21
H -1.59 0.97 -0.78
H 0.52 2.98 -2.09
H 1.62 2.92 -0.71
H -0.13 3.06 -0.47
H 2.52 0.72 -0.48
H 1.44 -0.76 -0.72
H 0.48 -0.36 2.58
H 2.17 -2.23 3.00
H 1.52 -3.10 1.60
H 2.41 -1.57 1.39
H -2.58 -1.55 2.54
H -2.33 -0.85 0.95
H -1.64 -0.05 2.38

Changing bonds at start, saddle and product (Å; atoms numbered as listed): C3-N8 1.49, 2.88, 4.24; C5-C6 1.54, 1.54, 3.51